Lowest calculated barriers found (gas phase, electronic energies; relative to separate molecules; products apart, ions in contact; closed-shell steps only)

Reactant: CC[C@@H](C)S[C@H](N)O
Product: CCC(C)S.NC=O
Barrier: 31.4 ± 0.6 kcal/mol
Reaction energy: -2.1 ± 0.6 kcal/mol

Reactant: CC[C@@H](C)S[C@H](N)O
Product: CCC(C)SC=N.O
Barrier: 50.0 ± 0.6 kcal/mol
Reaction energy: 8.2 ± 0.6 kcal/mol


Reactant: C=NNSC.N#CN1BC1
Product: C=N[NH+](C/[BH-]=N\C#N)SC
Barrier: 21.6 ± 0.7 kcal/mol
Reaction energy: -22.8 ± 0.7 kcal/mol


Reactant: O=C1C2CCN12
Product: C1=NCC1.[C-]#[O+]
Barrier: 31.5 ± 0.4 kcal/mol
Reaction energy: -17.8 ± 0.4 kcal/mol


Reactant: C=CC1=C(N)C(F)(ON)O1
Product: C=CC(=O)/C(N)=C(\F)ON
Barrier: 24.0 ± 0.7 kcal/mol
Reaction energy: -13.9 ± 0.7 kcal/mol

Reactant: C=CC1=C(N)C(F)(ON)O1
Product: C=CC(=O)/C(N)=C(/F)ON
Barrier: 28.2 ± 0.7 kcal/mol
Reaction energy: -15.1 ± 0.7 kcal/mol

Reactant: C=CC1=C(N)C(F)(ON)O1
Product: C/C=C1/OC(F)(ON)C1=N
Barrier: 36.6 ± 0.8 kcal/mol
Reaction energy: -8.9 ± 0.7 kcal/mol

Reactant: C=CC1=C(N)C(F)(ON)O1
Product: C=CC#CN.NOC(=O)F
Barrier: 60.1 ± 0.7 kcal/mol
Reaction energy: 5.7 ± 0.7 kcal/mol

Reactant: C=CC1=C(N)C(F)(ON)O1
Product: C=CC12OC1(F)C2=[NH2+].N[O-]
Barrier: 64.3 ± 2.1 kcal/mol
Reaction energy: 60.0 ± 2.1 kcal/mol

Reactant: C=CC1=C(N)C(F)(ON)O1
Product: C=CC(=C=N)OC(F)ON
Barrier: 96.0 ± 0.8 kcal/mol
Reaction energy: 5.8 ± 0.7 kcal/mol


Reactant: CC[C@@]1([C@H](C)O)O[C@H]1SC
Product: CC[C@@]([O-])(/C=[S+]/C)[C@H](C)O
Barrier: 45.2 ± 0.7 kcal/mol
Reaction energy: 38.7 ± 0.7 kcal/mol

Reactant: CC[C@@]1([C@H](C)O)O[C@H]1SC
Product: CC[C@@](C=O)(SC)[C@H](C)O
Barrier: 49.7 ± 0.8 kcal/mol
Reaction energy: -15.8 ± 0.7 kcal/mol

Reactant: CC[C@@]1([C@H](C)O)O[C@H]1SC
Product: CC[C@H](C(=O)SC)[C@H](C)O
Barrier: 53.3 ± 0.7 kcal/mol
Reaction energy: -31.1 ± 0.7 kcal/mol

Reactant: CC[C@@]1([C@H](C)O)O[C@H]1SC
Product: CC/C(=C(\C)O)C(O)SC
Barrier: 61.6 ± 0.7 kcal/mol
Reaction energy: -11.6 ± 0.7 kcal/mol

Reactant: CC[C@@]1([C@H](C)O)O[C@H]1SC
Product: C/C=C(/[C@H](C)O)[C@@H](O)SC
Barrier: 67.3 ± 0.7 kcal/mol
Reaction energy: -5.5 ± 0.7 kcal/mol

Reactant: CC[C@@]1([C@H](C)O)O[C@H]1SC
Product: C=C[C@]1(CC)O[C@H]1SC.O
Barrier: 73.6 ± 0.7 kcal/mol
Reaction energy: 16.5 ± 0.7 kcal/mol


Reactant: CC[C@@H]1C[C@@H]1CC
Product: CC/C=C(/C)CC
Barrier: 71.9 ± 2.0 kcal/mol
Reaction energy: -8.3 ± 0.3 kcal/mol

Reactant: CC[C@@H]1C[C@@H]1CC
Product: C=C(CC)CCC
Barrier: 73.1 ± 2.0 kcal/mol
Reaction energy: -7.6 ± 0.3 kcal/mol

Reactant: CC[C@@H]1C[C@@H]1CC
Product: C/C=C/C(C)CC
Barrier: 77.0 ± 0.3 kcal/mol
Reaction energy: -7.8 ± 0.3 kcal/mol


Reactant: C/N=C1/CCN=N1
Product: C=N[C-]1CCN=[NH+]1
Barrier: 56.4 ± 0.5 kcal/mol
Reaction energy: 18.4 ± 0.5 kcal/mol


Reactant: C/N=C(/CO)COC
Product: C=C(CO)NC.C=O
Barrier: 60.6 ± 0.6 kcal/mol
Reaction energy: 11.2 ± 0.6 kcal/mol

Reactant: C/N=C(/CO)COC
Product: C=NC(=C)CO.CO
Barrier: 72.3 ± 0.6 kcal/mol
Reaction energy: 17.4 ± 0.6 kcal/mol

Reactant: C/N=C(/CO)COC
Product: C/N=C\COC.C=O
Barrier: 102.5 ± 0.6 kcal/mol
Reaction energy: 25.1 ± 0.6 kcal/mol